Computed reactions, easiest found (gas phase, electronic energies; products apart, ions in contact; ±0.6 kcal/mol)

reactant: COC(N)SC#N
product: COC=N.N=C=S
barrier: 9.1 kcal/mol
reaction energy: +3.1 kcal/mol

reactant: COC(N)SC#N
product: COC=[NH2+].N#C[S-]
barrier: 11.0 kcal/mol
reaction energy: +7.3 kcal/mol

* * *

reactant: B[Si@H](O)C#CC[C@@H](C)O
product: B[SiH](O)C=C=C.CC=O
barrier: 49.2 kcal/mol
reaction energy: +22.2 kcal/mol

reactant: B[Si@H](O)C#CC[C@@H](C)O
product: B[SiH](O)C=C=C.C=CO
barrier: 65.5 kcal/mol
reaction energy: +31.4 kcal/mol

reactant: B[Si@H](O)C#CC[C@@H](C)O
product: B[Si@H](O)/C=C1\C[C@@H](C)O1
barrier: 79.1 kcal/mol
reaction energy: -2.4 kcal/mol

* * *

reactant: CO[C@H](CF)[Si@](O)(P)C=O
product: C=COC.O=C[Si](O)(F)P
barrier: 31.3 kcal/mol
reaction energy: -30.0 kcal/mol

reactant: CO[C@H](CF)[Si@](O)(P)C=O
product: CO[C@H](CF)[Si@@]1(P)O[C@@H]1O
barrier: 49.9 kcal/mol
reaction energy: +31.7 kcal/mol

reactant: CO[C@H](CF)[Si@](O)(P)C=O
product: C=C(OC)[Si](O)(P)C=O.F
barrier: 61.6 kcal/mol
reaction energy: +5.1 kcal/mol

reactant: CO[C@H](CF)[Si@](O)(P)C=O
product: CO[C@H](CF)[Si@@H](O)[C@H]1OP1
barrier: 79.1 kcal/mol
reaction energy: +10.2 kcal/mol

* * *

reactant: Cc1n[nH]oc1=O
product: CC#[N+][NH-].O=C=O
barrier: 24.3 kcal/mol
reaction energy: +1.5 kcal/mol

reactant: Cc1n[nH]oc1=O
product: Cc1[nH+]noc1[O-]
barrier: 52.8 kcal/mol
reaction energy: +8.7 kcal/mol

reactant: Cc1n[nH]oc1=O
product: C=C1NNOC1=O
barrier: 86.3 kcal/mol
reaction energy: +19.9 kcal/mol

reactant: Cc1n[nH]oc1=O
product: Cc1nnoc1O
barrier: 109.0 kcal/mol
reaction energy: 0.0 kcal/mol